Computed reactions and their energies (electronic energies, gas phase; ±0.6 kcal/mol)

reaction, reaction energy (kcal/mol)
N#C/N=C1/C(=N)C1=C=O>>N=C1C2=C1C(=O)N=C=N2  22